Isomers, calculated energies in kcal/mol (gas phase, electronic energies; best shapes found; ±0.6 kcal/mol)

C=C[C@@H]1CN=C(C)[C@@H]1F < C=C1[C@@H](F)[C@H]2CCN1C2 < C/C(=C\F)N1CC=CC1
0.0, 5.8, 16.0